Calculated reaction energies (electronic energies, gas phase; relative to separate molecules; products apart, ions in contact)

COC(=O)OCc1ccc(C)cc1.S

| product | reaction energy (kcal/mol) |
|---|---|
| CO.Cc1ccc(COC(=O)S)cc1 | +8.7 ± 1.0 |
| COC(=O)OCC1(S)C=CC(C)=CC1 | +12.8 ± 1.0 |
| COC(=O)OC[C@H]1C=CC(C)=C[C@@H]1S | +11.3 ± 1.0 |
| COC=O.Cc1ccc(COS)cc1 | +30.7 ± 1.0 |

CC(=N)C=C=CC(C)N

| product | reaction energy (kcal/mol) |
|---|---|
| C#CCC(C)N.CC#N | +8.7 ± 0.6 |
| C#CCC(C)=N.CC=N | +23.8 ± 0.6 |
| C/C=C/C#CC(C)=N.N | +14.4 ± 0.6 |
| CC1=N[C@H]([C@H](C)N)C=C1 | -30.2 ± 0.6 |
| CC1=N[C@H]([C@@H](C)N)C=C1 | -29.4 ± 0.6 |

N/C([O-])=C\OC(F)(F)F

| product | reaction energy (kcal/mol) |
|---|---|
| [NH-]/C(O)=C\OC(F)(F)F | +12.5 ± 0.6 |
| FC(F)F.N=C([O-])C=O | -9.4 ± 0.7 |
| NC(=O)C([O-])C(F)(F)F | -17.1 ± 0.6 |
| N/C(O)=[C-]\OC(F)(F)F | +36.9 ± 0.6 |

OC(O)C1=CCCC1

| product | reaction energy (kcal/mol) |
|---|---|
| O.O=CC1=CCCC1 | +5.9 ± 0.3 |
| C1=CCCC1.O=CO | +2.6 ± 0.3 |
| OC(O)[C@H]1[C@H]2CC[C@H]21 | +33.5 ± 0.3 |